Calculated reactions, lowest barriers found (gas phase, electronic energies; products apart; closed-shell steps only)

**CC1(C)NCC=C1CO**

| product | barrier (kcal/mol) | reaction energy (kcal/mol) | kind |
|---|---|---|---|
| CC1(C)NCCC1C=O | 72 ± 1 | -10 ± 1 |  |
| CC1(C)[NH2+]C=C[C-]1CO | 75 ± 1 | +44 ± 1 | [1,2] hydrogen shift |
| CC(C)=NC/C=C/CO | 80 ± 1 | +12 ± 1 |  |
| C=C1C=CNC1(C)C.O | 84 ± 1 | +1 ± 1 | loss of water |
| C=NC(C)(C)C(=C)CO | 95 ± 1 | +18 ± 1 |  |

**Cl[C@@]12C[C@@H](CN1)O2**

| product | barrier (kcal/mol) | reaction energy (kcal/mol) | kind |
|---|---|---|---|
| [O-]C1C[NH+]=C(Cl)C1 | 26 ± 1 | +22 ± 1 | ring opening |
| C=CCNC(=O)Cl | 47 ± 1 | -33 ± 1 |  |
| NCC1C=C(Cl)O1 | 75 ± 2 | +9 ± 1 |  |

**CN1COC1(C)CN**

| product | barrier (kcal/mol) | reaction energy (kcal/mol) | kind |
|---|---|---|---|
| C/N=C(\C)CN.C=O | 35 ± 1 | +6 ± 1 | retro-[2+2] cycloaddition |

**C[C@@]12CC[Si@@H](C1)SC2**

| product | barrier (kcal/mol) | reaction energy (kcal/mol) | kind |
|---|---|---|---|
| CC1(CS)C=[SiH]CC1 | 80 ± 1 | +59 ± 1 |  |
| CCC1(C)C=[SiH]SC1 | 95 ± 1 | +41 ± 1 |  |
| C=C1CC[SiH](C)SC1 | 100 ± 1 | +7 ± 1 |  |
| CS[SiH]1CC=C(C)C1 | 104 ± 1 | +9 ± 1 |  |
| CC[SiH]1C=C(C)CS1 | 109 ± 1 | +6 ± 1 |  |

**CCC(C=O)OCN**

| product | barrier (kcal/mol) | reaction energy (kcal/mol) | kind |
|---|---|---|---|
| C=N.CCC(O)C=O | 50 ± 1 | +16 ± 1 |  |
| CC[C@@H]1OCN[C@H]1O | 57 ± 1 | -8 ± 1 |  |
| CC/C=C/O.NC=O | 58 ± 1 | -2 ± 1 |  |
| CCC1CO1.NC=O | 58 ± 1 | +11 ± 1 |  |
| C=C.NCO/C=C\O | 62 ± 1 | +33 ± 1 | loss of ethylene |
| C=N.C=O.CCC=O | 83 ± 1 | +38 ± 1 |  |

**C[C@@H](N)[C@H](O)C(=S)Br**

| product | barrier (kcal/mol) | reaction energy (kcal/mol) | kind |
|---|---|---|---|
| CC=N.O/C=C(\S)Br | 25 ± 1 | +24 ± 1 |  |
| C[C@@H](N)[C@]1(Br)S[C@H]1O | 43 ± 1 | +1 ± 1 |  |
| Br.C[C@@H](N)[C@@H]1OC1=S | 48 ± 1 | +29 ± 1 | loss of hydrogen bromide |
| Br.CC(N)C(O)=C=S | 49 ± 1 | +28 ± 1 | loss of hydrogen bromide |
| CC(N)/C(O)=C(\S)Br | 65 ± 1 | 0 ± 1 | [1,3] hydrogen shift |

**C=CC/C(=C\C)CBr**

| product | barrier (kcal/mol) | reaction energy (kcal/mol) | kind |
|---|---|---|---|
| C=C[C@@]1(CBr)C[C@H]1C | 42 ± 1 | +6 ± 1 |  |
| Br.C=CCC(=C)C=C | 52 ± 1 | +20 ± 1 | loss of hydrogen bromide |
| C/C=C(/CBr)C1CC1 | 72 ± 2 | +6 ± 1 |  |
| C#C.C=C(CC)CBr | 73 ± 1 | +40 ± 1 | loss of acetylene |

**CPOC1(C)CNCO1**

| product | barrier (kcal/mol) | reaction energy (kcal/mol) | kind |
|---|---|---|---|
| CPOCNCC(C)=O | 43 ± 1 | +2 ± 1 |  |
| C=[NH+][CH2-].CPOC(C)=O | 46 ± 1 | +41 ± 1 | retro-[3+2] cycloaddition |
| C=NCC(C)(O)OPC | 49 ± 1 | +6 ± 1 |  |
| C=C1CNCO1.CPO | 54 ± 1 | +22 ± 1 |  |
| CC1=CNCO1.CPO | 55 ± 1 | +21 ± 1 |  |
| C=C(CNCO)OPC | 67 ± 1 | +18 ± 1 |  |
| CPO/C(C)=C\NCO | 81 ± 1 | +14 ± 1 |  |